Computed reactant, transition state and product (electronic energies, gas phase; ±3 kJ/mol)

N[C@]1(S)CO[C@@]2(F)C[C@@H]1OO2 → [NH3+][C@]1([S-])CO[C@@]2(F)C[C@@H]1OO2 ([1,3] hydrogen shift)

Reactant (Å):
N 1.839 -0.796 0.969
C 0.767 -0.604 0.011
S 0.662 -2.089 -1.039
C 0.992 0.623 -0.896
O -0.200 1.107 -1.510
C -1.225 1.237 -0.584
F -2.153 2.015 -1.149
C -1.709 -0.111 -0.112
C -0.536 -0.394 0.795
O -0.434 0.829 1.545
O -0.781 1.898 0.585
H 2.719 -0.951 0.494
H 1.926 0.029 1.552
H 0.697 -2.946 -0.011
H 1.677 0.386 -1.707
H 1.422 1.411 -0.275
H -1.821 -0.806 -0.936
H -2.627 -0.008 0.459
H -0.674 -1.180 1.534

Transition state (Å), 127 kJ/mol above it:
N 1.768 -0.988 0.855
C 0.640 -0.677 -0.089
S 0.548 -2.303 -0.894
C 0.977 0.549 -0.945
O -0.178 1.131 -1.537
C -1.197 1.290 -0.612
F -2.077 2.133 -1.158
C -1.758 -0.042 -0.176
C -0.613 -0.401 0.738
O -0.447 0.797 1.517
O -0.718 1.902 0.576
H 2.662 -0.723 0.455
H 1.669 -0.566 1.776
H 1.535 -2.180 0.483
H 1.628 0.262 -1.767
H 1.466 1.299 -0.318
H -1.882 -0.720 -1.012
H -2.679 0.094 0.383
H -0.804 -1.202 1.449

Product (Å), at 80 kJ/mol:
N 1.763 -0.878 0.846
C 0.616 -0.758 -0.182
S 0.565 -2.286 -1.056
C 0.953 0.517 -0.990
O -0.202 1.161 -1.507
C -1.204 1.271 -0.560
F -2.080 2.161 -1.034
C -1.774 -0.079 -0.204
C -0.630 -0.510 0.674
O -0.439 0.638 1.528
O -0.698 1.802 0.659
H 2.641 -0.906 0.332
H 1.757 -0.130 1.544
H 1.645 -1.802 1.262
H 1.557 0.241 -1.848
H 1.492 1.237 -0.361
H -1.900 -0.704 -1.081
H -2.693 0.027 0.367
H -0.830 -1.351 1.336

Bond lengths, start to saddle to product (Å; atoms in order): S3–H14 1.34, 1.70, 2.60; N1–H14 2.62, 1.27, 1.02


CC[N+]1([B-](C)(C)C#N)CSC1 → C=S.C=[N+](CC)[B-](C)(C)C#N (retro-[2+2] cycloaddition)

Reactant (Å):
C -0.992 -0.495 -2.206
C 0.346 -0.052 -1.653
N 0.311 0.534 -0.275
C -0.343 1.887 -0.299
S 1.247 2.780 -0.239
C 1.695 1.036 0.036
H -0.844 -0.774 -3.248
H -1.390 -1.351 -1.670
H -1.740 0.294 -2.171
H 0.793 0.711 -2.295
H 1.032 -0.894 -1.596
H -0.957 2.033 0.581
H -0.921 2.054 -1.202
H 1.969 0.818 1.061
H 2.433 0.648 -0.659
C 0.038 0.176 2.360
B -0.292 -0.462 0.912
C 0.346 -1.927 0.722
C -1.871 -0.413 0.678
N -3.020 -0.333 0.533
H 1.049 -0.056 2.703
H -0.093 1.260 2.435
H -0.641 -0.262 3.092
H 0.064 -2.548 1.574
H 1.440 -1.888 0.721
H 0.032 -2.461 -0.175

Transition state (Å), 231 kJ/mol above it:
C -1.153 -0.887 -2.015
C 0.225 -0.385 -1.638
N 0.289 0.291 -0.341
C -0.228 2.649 -0.686
S 1.104 2.684 0.292
C 1.557 0.967 -0.182
H -1.123 -1.252 -3.041
H -1.480 -1.697 -1.369
H -1.897 -0.095 -1.945
H 0.574 0.326 -2.401
H 0.940 -1.215 -1.656
H -0.963 3.434 -0.558
H -0.304 2.003 -1.539
H 2.197 0.573 0.607
H 2.109 1.014 -1.121
C 0.095 0.416 2.314
B -0.232 -0.450 0.978
C 0.448 -1.922 1.044
C -1.828 -0.533 0.874
N -2.988 -0.551 0.848
H 1.163 0.565 2.507
H -0.393 1.393 2.349
H -0.288 -0.143 3.169
H 0.132 -2.441 1.951
H 1.542 -1.857 1.083
H 0.191 -2.570 0.201

Product (Å), at 47 kJ/mol:
C -0.574 -0.700 -2.200
C 0.808 -0.797 -1.578
N 0.878 -0.110 -0.279
C -1.770 3.353 -0.422
S -0.273 3.663 -0.942
C 1.560 0.961 -0.205
H -0.550 -1.168 -3.182
H -1.323 -1.199 -1.592
H -0.870 0.340 -2.318
H 1.556 -0.350 -2.235
H 1.079 -1.834 -1.401
H -2.528 4.131 -0.429
H -2.070 2.378 -0.053
H 1.620 1.486 0.735
H 2.081 1.344 -1.072
C 0.698 -0.100 2.362
B 0.077 -0.712 1.008
C 0.154 -2.321 0.958
C -1.420 -0.183 0.812
N -2.494 0.233 0.672
H 1.765 -0.325 2.460
H 0.567 0.977 2.486
H 0.199 -0.567 3.214
H -0.335 -2.723 1.847
H 1.191 -2.672 0.982
H -0.337 -2.783 0.098

Changing bonds at start, saddle and product (Å; atoms numbered as listed): N3–C4 1.50, 2.44, 4.36; S5–C6 1.82, 1.84, 3.35


CCc1cnco1 → CCc1c[nH+][c-]o1 ([1,2] hydrogen shift)

Reactant (Å):
C -0.669 -1.463 0.698
C -0.455 -0.292 0.057
O -1.005 0.700 0.829
C -1.520 0.050 1.897
N -1.359 -1.228 1.886
C 0.216 0.113 -1.201
C 1.455 0.971 -0.957
H -0.381 -2.454 0.398
H -2.007 0.653 2.642
H 0.482 -0.795 -1.741
H -0.495 0.659 -1.824
H 1.203 1.850 -0.366
H 1.883 1.305 -1.901
H 2.213 0.406 -0.416

Transition state (Å), 308 kJ/mol above it:
C -0.794 -1.310 0.692
C -0.477 -0.151 0.084
O -0.856 0.883 0.896
C -1.322 0.363 2.074
N -1.286 -0.998 1.968
C 0.213 0.195 -1.181
C 1.550 0.890 -0.933
H -0.666 -2.319 0.353
H -2.370 -0.392 2.177
H 0.357 -0.722 -1.751
H -0.438 0.846 -1.767
H 1.406 1.805 -0.362
H 2.026 1.145 -1.878
H 2.223 0.242 -0.373

Product (Å), at 124 kJ/mol:
C -0.981 -1.171 0.603
C -0.494 -0.046 0.062
O -0.756 0.985 0.937
C -1.409 0.547 2.049
N -1.535 -0.771 1.820
C 0.233 0.277 -1.188
C 1.621 0.854 -0.917
H -0.983 -2.184 0.249
H -1.983 -1.378 2.481
H 0.305 -0.631 -1.785
H -0.357 0.994 -1.762
H 1.546 1.771 -0.337
H 2.128 1.081 -1.854
H 2.231 0.147 -0.357

Changing bonds at start, saddle and product (Å; atoms numbered as listed): C4–H9 1.07, 1.30, 2.05; N5–H9 2.13, 1.26, 1.00